Computed reactions and their energies (gas phase, electronic energies; reactants and products apart; closed-shell steps only; from a machine-learned potential, ±0.7 kcal/mol)

Reactant: C#CC1C=C1.C/C(N)=C/CO
Product: C#C[C@@H]1C[C@@H]1[C@H](CO)C(C)=N
Reaction energy: -52.5 kcal/mol

Reactant: C#CC1C=C1.C/C(N)=C/CO
Product: C=C(N)C(/C=C/C1C=C1)CO
Reaction energy: -33.3 kcal/mol

Reactant: C#CC1C=C1.C/C(N)=C/CO
Product: CC(=N)C(/C=C/C1C=C1)CO
Reaction energy: -38.0 kcal/mol

---

Reactant: CPC(P)(Br)NO
Product: Br.CP/C(P)=N/O
Reaction energy: 4.6 kcal/mol

Reactant: CPC(P)(Br)NO
Product: CPO.N=C(P)Br
Reaction energy: -32.0 kcal/mol

Reactant: CPC(P)(Br)NO
Product: CPC(O)(Br)NP
Reaction energy: -41.1 kcal/mol

---

Reactant: FC1PN=C(Br)S1
Product: Brc1npcs1.F
Reaction energy: -9.2 kcal/mol

Reactant: FC1PN=C(Br)S1
Product: FC1[P-][NH+]=C(Br)S1
Reaction energy: 16.6 kcal/mol

Reactant: FC1PN=C(Br)S1
Product: F[S+]1[CH-]PN=C1Br
Reaction energy: 32.6 kcal/mol

Reactant: FC1PN=C(Br)S1
Product: FC1PN1C(=S)Br
Reaction energy: 25.2 kcal/mol

---

Reactant: C=CC(C)F.O=C=CC(=S)Cl
Product: C[C@@H](F)[C@H]1CSC(Cl)=CC1=O
Reaction energy: -40.7 kcal/mol

Reactant: C=CC(C)F.O=C=CC(=S)Cl
Product: C[C@@H](F)[C@@H]1CSC(Cl)=CC1=O
Reaction energy: -43.1 kcal/mol

Reactant: C=CC(C)F.O=C=CC(=S)Cl
Product: CC(F)/C=C\C(=O)/C=C(\S)Cl
Reaction energy: -23.5 kcal/mol

Reactant: C=CC(C)F.O=C=CC(=S)Cl
Product: CC(F)CCSC(Cl)=C=C=O
Reaction energy: -8.7 kcal/mol

Reactant: C=CC(C)F.O=C=CC(=S)Cl
Product: C=CC(C)(F)C(=O)/C=C(\S)Cl
Reaction energy: -22.0 kcal/mol

Reactant: C=CC(C)F.O=C=CC(=S)Cl
Product: C=CC(F)CC(=O)/C=C(\S)Cl
Reaction energy: -18.6 kcal/mol

---

Reactant: CC(=C=S)C(=O)P([SiH3])C(N)=O
Product: CC1=C(S[SiH3])P(C(N)=O)C1=O
Reaction energy: -16.4 kcal/mol

Reactant: CC(=C=S)C(=O)P([SiH3])C(N)=O
Product: CC(=C=S)C(=O)P1[SiH2]OC1N
Reaction energy: -3.7 kcal/mol

Reactant: CC(=C=S)C(=O)P([SiH3])C(N)=O
Product: CC1C(=O)P([SiH3])C(=N)OC1=S
Reaction energy: 6.3 kcal/mol

Reactant: CC(=C=S)C(=O)P([SiH3])C(N)=O
Product: C=C1C(=O)P([SiH3])C(N)(O)C1=S
Reaction energy: 11.1 kcal/mol

Reactant: CC(=C=S)C(=O)P([SiH3])C(N)=O
Product: CC(=C=S)C(=O)P[SiH3].N=C=O
Reaction energy: 19.5 kcal/mol

---

Reactant: C=CC1NC1=S.CC/C=C/CC
Product: C=C[C@@H]1N[C@@H]1S[C@H](/C=C/C)CC
Reaction energy: -21.2 kcal/mol

---

Reactant: C=C1C2=CN[C@@H](CO2)[C@@H]1Br
Product: Br[C@@H]1C2=C3OC[C@@H]1N[C@H]3C2
Reaction energy: 5.8 kcal/mol

---

Reactant: C=C1C[C@@](C)(F)C[C@H](C=N)O1
Product: C=C1C=C(C)CC(C=N)O1.F
Reaction energy: 11.7 kcal/mol

Reactant: C=C1C[C@@](C)(F)C[C@H](C=N)O1
Product: CC(=O)CC(C)(F)/C=C/C=N
Reaction energy: -1.3 kcal/mol

Reactant: C=C1C[C@@](C)(F)C[C@H](C=N)O1
Product: C=C1CC(C)(F)C/C(=C\N)O1
Reaction energy: 2.6 kcal/mol

Reactant: C=C1C[C@@](C)(F)C[C@H](C=N)O1
Product: C[C@@]1(F)CC(=O)C[C@@H](C=N)C1
Reaction energy: -18.6 kcal/mol

Reactant: C=C1C[C@@](C)(F)C[C@H](C=N)O1
Product: C[C@@]1(F)C[C@@H]2CN=C[C@@H](C1)O2
Reaction energy: 38.9 kcal/mol

Reactant: C=C1C[C@@](C)(F)C[C@H](C=N)O1
Product: C=C(F)CC(=C)OC(C)C=N
Reaction energy: 22.7 kcal/mol

---

Reactant: C=NC1=CB(N)C1N
Product: N[B-]1=CC2=NC[NH2+]C12
Reaction energy: 24.2 kcal/mol

Reactant: C=NC1=CB(N)C1N
Product: C=N/C(C=BN)=C\N
Reaction energy: 23.2 kcal/mol

Reactant: C=NC1=CB(N)C1N
Product: CN=C=CB(N)C=N
Reaction energy: -7.9 kcal/mol

Reactant: C=NC1=CB(N)C1N
Product: C=NC(/C=B/N)=C/N
Reaction energy: 19.6 kcal/mol

Reactant: C=NC1=CB(N)C1N
Product: C=N/C(=C/B=N)CN
Reaction energy: 5.6 kcal/mol

Reactant: C=NC1=CB(N)C1N
Product: C=N[C@@]12CB(N)[C@@H]1N2
Reaction energy: 13.2 kcal/mol

---

Reactant: NC1CC(=C=O)P1
Product: [NH3+]C1CC([C-]=O)=P1
Reaction energy: 38.0 kcal/mol

Reactant: NC1CC(=C=O)P1
Product: N[C@@H]1C[C@@H]2C(=O)P12
Reaction energy: 6.6 kcal/mol

Reactant: NC1CC(=C=O)P1
Product: N.O=C=C1C=CP1
Reaction energy: 15.5 kcal/mol

Reactant: NC1CC(=C=O)P1
Product: CC(=C=O)PC=N
Reaction energy: -3.5 kcal/mol

---

Reactant: C/C(N)=C(\C)C(=O)CS
Product: CC(=N)/C(C)=C(\O)CS
Reaction energy: 5.7 kcal/mol

Reactant: C/C(N)=C(\C)C(=O)CS
Product: C/C(N)=C(\C)C1(O)CS1
Reaction energy: 17.3 kcal/mol

Reactant: C/C(N)=C(\C)C(=O)CS
Product: CC(=N)C(C)C(=O)CS
Reaction energy: 6.7 kcal/mol

Reactant: C/C(N)=C(\C)C(=O)CS
Product: CC(=N)[C@@H](C)[C@]1(O)CS1
Reaction energy: 11.2 kcal/mol

Reactant: C/C(N)=C(\C)C(=O)CS
Product: CC(=N)C(C)=C=O.CS
Reaction energy: 30.1 kcal/mol

---

Reactant: CN1NC1CO.O=C=C1CCN1
Product: CN1C(CO)[NH+]1C1([C-]=O)CCN1
Reaction energy: 28.2 kcal/mol